Calculated reactions, lowest barriers found (gas phase, electronic energies; relative to separate molecules; from a machine-learned potential)

From C=P.O=S(=O)(Cl)CBr
* CPOS(=O)(Cl)=CBr, energy change 9.1 ± 0.6 kcal/mol   barrier 34.5 ± 0.6 kcal/mol  (addition)
* O=S(=O)(CBr)CPCl, energy change -40.8 ± 0.6 kcal/mol   barrier 43.0 ± 2.2 kcal/mol
* O=S(Cl)(=CBr)OCP, energy change 30.8 ± 0.6 kcal/mol   barrier 51.2 ± 0.6 kcal/mol  (addition)
* C=PO[SH](=O)(Cl)CBr, energy change 21.2 ± 0.6 kcal/mol   barrier 53.0 ± 0.6 kcal/mol  (addition)

* * *

From C=P.CC(C)CS(=O)(=O)Cl
* CPOS(=O)(Cl)=CC(C)C, energy change 9.8 ± 0.7 kcal/mol   barrier 42.4 ± 0.8 kcal/mol  (addition)
* CC(C)C=S(=O)(Cl)OCP, energy change 31.6 ± 0.7 kcal/mol   barrier 55.1 ± 0.7 kcal/mol  (addition)
* C=PS(=O)(O)(Cl)CC(C)C, energy change 38.4 ± 0.8 kcal/mol   barrier 64.5 ± 0.7 kcal/mol  (addition)

* * *

From C=P.N#CCS(=O)(=O)Cl
* CPN=C=CS(=O)(=O)Cl, energy change -17.8 ± 0.6 kcal/mol   barrier 23.1 ± 0.6 kcal/mol  (addition)
* CPOS(=O)(Cl)=CC#N, energy change 1.8 ± 0.7 kcal/mol   barrier 31.0 ± 0.6 kcal/mol  (addition)
* N#CC=S(=O)(Cl)OCP, energy change 21.8 ± 0.6 kcal/mol   barrier 46.2 ± 0.7 kcal/mol  (addition)
* C=PO[SH](=O)(Cl)CC#N, energy change 20.4 ± 0.6 kcal/mol   barrier 53.2 ± 0.6 kcal/mol  (addition)
* N#CC(CP)S(=O)(=O)Cl, energy change -23.8 ± 0.6 kcal/mol   barrier 56.2 ± 0.6 kcal/mol  (addition)
* C=PS(=O)(O)(Cl)CC#N, energy change 38.3 ± 0.7 kcal/mol   barrier 69.1 ± 0.6 kcal/mol  (addition)